Lowest calculated barriers found (electronic energies, gas phase; machine-learned potential, ±3 kJ/mol)

reaction, reaction energy, barrier (kJ/mol)
C=C=N/C(CO)=C(/Cl)CC=C>>C=C1C[C@@H]2C[C@]2(Cl)C(CO)=N1  -122  111
C=C=N/C(CO)=C(/Cl)CC=C>>C=CC/C(Cl)=C1/COC(C)=N1  -164  193
C=C=N/C(CO)=C(/Cl)CC=C>>C=CCC(Cl)C1=NC(=C)OC1  -116  321